Calculated reactions (gas phase, electronic energies; relative to separate molecules; machine-learned potential)

Start: CC1=C(S)COC=N1
- C=C(S)/C(C)=N\C=O: Ea = 28.0 ± 0.6 kcal/mol  (ring opening)
- CC1=[N+]=COCC1[S-]: Ea = 41.2 ± 0.6 kcal/mol  ([1,2] hydrogen shift)
- CC1=NCOC=C1S: Ea = 51.0 ± 0.6 kcal/mol  ([1,5] hydrogen shift)
Start: C=COCCF.O=NC1(Cl)CC1
- FCCOC(Cl)CON=C1CC1: Ea = 49.2 ± 2.2 kcal/mol